Isomers by computed energy, kcal/mol (electronic energies, gas phase; best shapes found; machine-learned potential)

| isomer | energy |
|---|---|
| N/N=C1\BOC=N1 | 0.0 |
| N=NC1BOC=N1 | 12.9 ± 0.5 |
| [C-]#[N+]/C(BO)=N/N | 13.5 ± 0.5 |

| isomer | energy |
|---|---|
| O=C=CC(F)(Br)C=O | 0.0 |
| O=C1[C@H]2O[C@H]2[C@@]1(F)Br | 28.9 ± 0.6 |
| O=C=CO/C=C(/F)Br | 35.3 ± 0.6 |
| O=CC1O/C1=C(\F)Br | 38.1 ± 0.6 |

| isomer | energy |
|---|---|
| CBN(C=N)CBr | 0.0 |
| BN(CBr)C(C)=N | 10.5 ± 0.5 |
| C[BH2-]N(C#[NH+])CBr | 48.0 ± 0.5 |

| isomer | energy |
|---|---|
| CC(C)(C#N)C/C=C/O | 0.0 |
| CC(C)=C/N=C/CC=O | 11.7 ± 0.6 |
| CC(C)=C=NC(C)C=O | 22.9 ± 0.6 |
| CC(C)=C=NCCC=O | 23.2 ± 0.6 |
| CC(C)=C=N[C@H]1C[C@@H]1O | 41.6 ± 0.6 |

| isomer | energy |
|---|---|
| C=CC1(NN)CCCCC1=O | 0.0 |
| NNC12CCCC=C1OCC2 | 1.5 ± 0.8 |
| C=C[C@]1(N=N)CCCC[C@@H]1O | 8.7 ± 0.8 |

| isomer | energy |
|---|---|
| C=C1CCCC1=C | 0.0 |
| C#CC(=C)CCC | 28.5 ± 0.3 |
| C#C[C@]1(C)C[C@@H]1C | 34.2 ± 0.3 |

| isomer | energy |
|---|---|
| C/C(=N/O)[C@H]1C[C@H]1C | 0.0 |
| C/C(=C\C(C)C)N=O | 4.7 ± 0.6 |
| CCC/C=C(\C)N=O | 5.8 ± 0.6 |
| C=CC/C=C(\C)NO | 10.2 ± 0.6 |
| C[C@@H](N=O)[C@H]1C[C@H]1C | 18.3 ± 0.6 |